Computed reactions and their energies (gas phase, no zero-point energy; products apart; from a machine-learned potential, ±0.6 kcal/mol)

product, reaction energy (kcal/mol)

# C=C=C(C)CCC(N)S
C=C=C(C)CCC([NH3+])[S-]	21.7  ([1,3] hydrogen shift)
C=C=C(C)CCC=N.S	16.8  (loss of hydrogen sulfide)
C=C=C(C)C/C=C/N.S	19.4  (loss of hydrogen sulfide)
C=C=C(C)C/C=C/S.N	16.2  (loss of ammonia)
C=C=C(C)CC.NC=S	6.5
CC1=C(C)[C@@H]([C@H](N)S)C1	-10.3